Computed reactions, easiest found (gas phase, electronic energies; products apart; machine-learned potential, ±0.5 kcal/mol)

C[BH2-]OC(=[OH+])C[SiH3]

| product | barrier (kcal/mol) | reaction energy (kcal/mol) | kind |
|---|---|---|---|
| CBOC(O)C[SiH3] | 20.1 | -18.6 | [1,3] hydrogen shift |
| BOC(C)(O)C[SiH3] | 39.6 | -11.2 | [1,3] shift of a group |
| CBOC(=O)C[SiH3].[H][H] | 77.8 | -5.5 | loss of hydrogen |